Calculated reaction energies (gas phase, electronic energies; reactants and products apart; closed-shell steps only)

# CC(=C=N)CO.CC(N)SC=S

| product | reaction energy (kcal/mol) |
|---|---|
| C[C@H](N)S[C@H](S)[C@](C)(C#N)CO | -37.1 ± 0.8 |
| CC(=C=NC=S)CO.CC(N)S | 11.3 ± 0.8 |

# CCC1=CCCNN1

| product | reaction energy (kcal/mol) |
|---|---|
| C=CC(=N)CC.C=N | 11.5 ± 0.6 |
| CCC1=CCC[NH2+][N-]1 | 26.2 ± 0.6 |
| C=C/C=C(/CC)NN | 13.1 ± 0.6 |

# CCC(O)(CC)C(C)Cl

| product | reaction energy (kcal/mol) |
|---|---|
| CCC(=O)C(C)CC.Cl | 5.7 ± 0.6 |
| C=CC(O)(CC)CC.Cl | 22.0 ± 0.6 |
| CCC(CC)=C(C)Cl.O | 14.1 ± 0.6 |
| CC[C@H](O)[C@H](C)[C@@H](C)Cl | 3.7 ± 0.6 |

# BO.C=CC(F)F

| product | reaction energy (kcal/mol) |
|---|---|
| CC(BO)C(F)F | -36.7 ± 0.5 |
| FC(F)C1C[BH2-][OH+]1 | 17.6 ± 0.5 |
| OB/C=C\C(F)F.[H][H] | 0.0 ± 0.5 |
| BOCCC(F)F | -16.6 ± 0.5 |
| BOC(C)C(F)F | -17.8 ± 0.5 |

# C=CCOC.CBC

| product | reaction energy (kcal/mol) |
|---|---|
| COCC(C)B(C)C | -34.7 ± 0.6 |
| COCCCB(C)C | -33.0 ± 0.6 |
| CBCC(C)COC | -24.2 ± 0.6 |
| CBC(CC)COC | -21.6 ± 0.6 |
| C=CCOCB(C)C.[H][H] | 2.3 ± 0.6 |
| C.C=C(BC)COC | -6.0 ± 0.6 |
| C.C=CC(BC)OC | -1.8 ± 0.6 |

# C=CBr.Cl

| product | reaction energy (kcal/mol) |
|---|---|
| CC(Cl)Br | -19.5 ± 0.3 |
| ClCCBr | -20.8 ± 0.3 |
| Br.C=CCl | 1.2 ± 0.3 |
| Cl/C=C\Br.[H][H] | 19.4 ± 0.3 |

# C1=CN2CC=C2C1

| product | reaction energy (kcal/mol) |
|---|---|
| C=CC1=NC=CC1 | -34.0 ± 0.5 |
| C1=C[C@]23C[C@H]2CN13 | 34.1 ± 0.5 |
| C1=C[NH+]2CC=C2[CH-]1 | 37.4 ± 0.5 |

# C=C=C(C(=C=O)N=C)C(C)O

| product | reaction energy (kcal/mol) |
|---|---|
| C=NC1=C(C(C)O)C(=C)C1=O | -22.0 ± 0.8 |
| C=C=C1/C(=N/C)C(=O)CC1O | -22.8 ± 0.8 |

# N=CC1NO1

| product | reaction energy (kcal/mol) |
|---|---|
| N=CC(N)=O | -72.2 ± 0.3 |
| N=CNC=O | -70.5 ± 0.4 |
| N=C/C=[NH+]/[O-] | -11.9 ± 0.4 |
| N/C=C1\NO1 | 14.7 ± 0.4 |

# C[C@H](CN)[C@@H]1CO1

| product | reaction energy (kcal/mol) |
|---|---|
| C/C=C/CO.C=N | 11.8 ± 0.5 |
| CC(CN)CC=O | -22.8 ± 0.5 |
| CC(=O)C(C)CN | -29.3 ± 0.5 |
| C/C(=C\CO)CN | -10.6 ± 0.5 |
| C[C-](C[NH3+])C1CO1 | 63.2 ± 0.5 |
| C=C(C)C1CO1.N | 12.8 ± 0.5 |
| C=N.CCC1CO1 | 22.3 ± 0.5 |

# CP[C@]12SC(=O)[C@@]1(C)C2=O

| product | reaction energy (kcal/mol) |
|---|---|
| CPC(=S)C(C)=C=O.[C-]#[O+] | -11.6 ± 0.7 |

# O=[N+]([O-])N/C=C/c1ccccc1

| product | reaction energy (kcal/mol) |
|---|---|
| N=CC(ON=O)c1ccccc1 | -9.8 ± 0.9 |
| [O-]/[N+](O)=N\C=C\c1ccccc1 | 4.9 ± 0.8 |
| N=C=Cc1ccccc1.O=NO | 7.4 ± 0.8 |
| N=[N+]([O-])O/C=C/c1ccccc1 | 15.7 ± 0.8 |